Calculated reactions, lowest barriers found (electronic energies, gas phase; reactants and products apart; from a machine-learned potential, ±0.5 kcal/mol)

reaction, barrier, reaction energy (kcal/mol)
BO.CS>>CS[BH2-][OH2+]  18  5
BO.CS>>CSBO.[H][H]  24  -15
BO.CS>>[OH2+][BH2-]CS  52  14
BO.CS>>C.OBS  67  -33
BO.OCCCS>>OCCCS[BH2-][OH2+]  19  5
BO.OCCCS>>OBOCCCS.[H][H]  22  -27
BO.OCCCS>>OBSCCCO.[H][H]  25  -13
BO.OCCCS>>OBC(S)CCO.[H][H]  44  1
BO.OCCCS>>OBC(O)CCS.[H][H]  44  3
BO.OCCCS>>OBC(CO)CS.[H][H]  47  4
BO.OCCCS>>CCCS.OBO  51  -52
BO.NCCS>>NCCS[BH2-][OH2+]  20  -7
BO.NCCS>>NCCSBO.[H][H]  21  -14
BO.NCCS>>NCC(S)BO.[H][H]  46  2